[1,3] hydrogen shift, calculated barrier and reaction energy (electronic energies, gas phase; closed-shell steps only)

barrier, reaction energy in kJ/mol
C#CC(=C)NCC → C#C/C(C)=N\CC: 258 ± 2, -18 ± 2
C[S+]1[BH2-]C1C(=O)CCl → C[S+]1[BH2-]/C1=C(/O)CCl: 308 ± 2, 57 ± 2
C=C(S)[SiH2]C → C[SiH2]C(C)=S: 241 ± 1, -4 ± 2
CC(=O)CPC(C)O → C=C(O)CPC(C)O: 298 ± 2, 47 ± 2
NC1(CO)CCNC1 → [NH3+]C1([CH-]O)CCNC1: 313 ± 2, 289 ± 2
C=C(O)C1(C)NN1 → CC(=O)C1(C)NN1: 255 ± 2, -34 ± 2
CN1NC1C(=O)Cl → CN1N/C1=C(\O)Cl: 355 ± 2, 128 ± 2
NC([SiH3])=C=C=C=S → N=C([SiH3])C=C=C=S: 233 ± 9, -19 ± 2
CCNC=C=C(C)NC → CC/N=C/C=C(\C)NC: 178 ± 3, -100 ± 3
C/[O+]=C(/C=C/CC#N)OC(C)=O → C=C(O)OC(/C=C/CC#N)=[O+]\C: 349 ± 4, 80 ± 4
C[S+]1[BH2-]C1C(=O)CCl → C[S+]1[BH2-]/C1=C(\O)CCl: 282 ± 2, 60 ± 2
CC(=N)CNCS → CC(=N)C[NH2+]C[S-]: 125 ± 2, 70 ± 2
C=C(S)/C(=C\CC)SC → CC/C=C(/SC)C(C)=S: 236 ± 3, -12 ± 3
C[C@@H](O)[C@@H](C)/C=C/S → C[C@@H](O)[C@@H](C)CC=S: 250 ± 2, 5 ± 2
CO/C(O)=C\OCSC → COC(=O)COCSC: 207 ± 3, -126 ± 3
C=CC(=O)C/N=C/O → C=CC(=O)CNC=O: 152 ± 2, -62 ± 2
CCC#CC(=O)CS → CCC#C/C(O)=C\S: 269 ± 2, 30 ± 2
O=C(OC=S)C1NS1 → O/C(OC=S)=C1/NS1: 333 ± 3, 140 ± 2
CC(CS)C(=O)NO → C/C(CS)=C(/O)NO: 308 ± 2, 102 ± 2
SC1=COCCO1 → S=C1COCCO1: 210 ± 2, -23 ± 2
CCN(C)C/C(O)=N\C → CCN(C)CC(=O)NC: 137 ± 3, -71 ± 3
CC/C(C#CBr)=N/C → C/C=C(\C#CBr)NC: 276 ± 2, 13 ± 2
CCC=C=C=CC(C)=O → C=C(O)C=C=C=CCC: 287 ± 2, 41 ± 2
CC(C)=CNS → C=C(C)CNS: 328 ± 2, 12 ± 2
C/N=C1/COC(N)O1 → CNC1=COC(N)O1: 335 ± 2, 60 ± 2